Loss of hydrogen chloride, calculated barrier and reaction energy (electronic energies, gas phase; products apart; closed-shell steps only)

(barrier, reaction energy; kcal/mol)
CCSC(N)(Cl)OC | CCSC(=N)OC.Cl | 9.2 ± 0.6 | +2.5 ± 0.6
C/C=C/OC1(Cl)NNS1 | C/C=C/OC1=NNS1.Cl | 12.0 ± 0.6 | -0.6 ± 0.6
CN(OCO)C(O)Cl | CN(C=O)OCO.Cl | 15.4 ± 0.6 | -1.6 ± 0.6
CC(O)([SiH3])Cl | CC(=O)[SiH3].Cl | 25.6 ± 0.4 | +11.6 ± 0.4
NC1=CC(Cl)C1 | Cl.N=C1C=CC1 | 30.9 ± 0.4 | +19.1 ± 0.4
CCC(=O)[C@@](C)(N)[C@H](O)Cl | CCC(=O)C(C)(N)C=O.Cl | 39.0 ± 0.7 | +15.5 ± 0.7
CSOC(O)(CO)C(=O)Cl | CSOC1(O)COC1=O.Cl | 40.6 ± 0.7 | +15.3 ± 0.7
CCOCCC(=N)Cl | CCOCC=C=N.Cl | 47.2 ± 0.6 | +30.5 ± 0.6
CCCC(O)(Cl)OC#N | CC/C=C(/O)OC#N.Cl | 48.5 ± 0.6 | +25.3 ± 0.6
CC(=O)[C@@H](N=N)[C@](C)(Cl)Br | CC(=O)/C(N=N)=C(/C)Br.Cl | 56.4 ± 0.7 | +13.3 ± 0.7
C#C[C@@H](C)[C@](C)(Cl)C#N | C#C/C(C)=C(/C)C#N.Cl | 59.3 ± 0.7 | +9.5 ± 0.6
C=NOCC(CCl)SC | C=NOCC(=C)SC.Cl | 63.9 ± 0.6 | +16.9 ± 0.6
OC1=C=C(Cl)CCC1 | Cl.OC1=C=C=CCC1 | 65.3 ± 0.6 | +45.4 ± 0.6
O=C1[C@@H](Cl)CCC[C@@]1(Cl)CF | Cl.O=C1/C(=C/F)CCCC1Cl | 66.0 ± 0.8 | +16.5 ± 0.8
C[Si](C)(C)[C@@H]1O[C@H]1CCl | C=C1OC1[Si](C)(C)C.Cl | 74.4 ± 0.6 | +23.6 ± 0.6
CS[C@@H]1O[C@@H]1CCl | C=C1OC1SC.Cl | 75.2 ± 0.5 | +23.3 ± 0.5